Easiest reactions found, calculated (electronic energies, gas phase; closed-shell steps only; ±0.8 kcal/mol)

C=C(C)C(=C)/C=C/NC(C)=O

| product | barrier (kcal/mol) | reaction energy (kcal/mol) |
|---|---|---|
| C=C(C)/C(C)=C/C=N/C(C)=O | 76.5 | 2.6 |